Computed activation energies (gas phase, no zero-point energy; closed-shell steps only; ±0.6 kcal/mol)

# Br[C@]12CN[C@H](OC1)S2
* OCC1(Br)CN=CS1, barrier 45 kcal/mol
* NCC1(Br)CO[C]S1, barrier 71 kcal/mol
* O=CSC1(Br)CNC1, barrier 76 kcal/mol
# CP(O)C(C)(O)C=O
* C=C(C=O)P(C)O.O, barrier 74 kcal/mol